Loss of ammonia, calculated (electronic energies, gas phase; products apart; closed-shell steps only; machine-learned potential, ±0.03 eV)

barrier, reaction energy in eV
- C[C@](N)(O)[C@H]1NCNO1 → CC(=O)C1NCNO1.N: 1.83, 0.47
- NCCC(O)CCCF → C=CC(O)CCCF.N: 3.17, 0.81
- C/N=C/C(N)CN → C=C(N)/C=N/C.N: 2.66, 0.22
- CC[C@H](NCF)[C@@H](C)SN → CCC(NCF)C(C)=S.N: 2.64, 0.28
- NC1=CCCC1(N)F → N.NC1=CCC=C1F: 3.31, 1.02
- C/C=C(\OCC)C(N)(N)CC → C/C=C(\OCC)C(=N)CC.N: 2.61, 0.32